Computed reactions, easiest found (electronic energies, gas phase; products apart; from a machine-learned potential)

C=CC1=C(CC)SCO1
- C/C=C1\SCO\C1=C\C: barrier 39.5 ± 0.7 kcal/mol, ΔE +1.6 ± 0.6 kcal/mol
- C/C=C1/OCS/C1=C/C: barrier 41.9 ± 0.7 kcal/mol, ΔE +4.5 ± 0.6 kcal/mol
- CCC12CC=C1OCS2: barrier 49.2 ± 0.6 kcal/mol, ΔE +20.5 ± 0.6 kcal/mol
- CCC(=S)C1=CCCO1: barrier 70.6 ± 2.1 kcal/mol, ΔE -1.9 ± 0.6 kcal/mol
- C=C1SCO/C1=C/CC: barrier 74.1 ± 0.6 kcal/mol, ΔE +4.7 ± 0.6 kcal/mol

OBCCF
- C=C.OBF: barrier 26.9 ± 0.4 kcal/mol, ΔE -18.8 ± 0.3 kcal/mol
- C=CBO.F: barrier 56.0 ± 0.3 kcal/mol, ΔE +11.3 ± 0.4 kcal/mol
- O=BCCF.[H][H]: barrier 60.5 ± 0.3 kcal/mol, ΔE +15.6 ± 0.3 kcal/mol
- B=O.CCF: barrier 67.0 ± 0.4 kcal/mol, ΔE +11.5 ± 0.3 kcal/mol